Calculated relative energies of isomers, kcal/mol (electronic energies, gas phase; best shapes found; machine-learned potential, ±0.6 kcal/mol)

CSC1=C2CC21  0.0
C=[S+][C-]=C1CC1  14.2
CS[C]C1=CC1  15.7

OCCC(F)(CCl)/N=N/S  0.0
OCC[C@@]1(F)[C@H](Cl)N1NS  25.5
OCCC1(F)C(Cl)[NH+]1N[S-]  53.6

CC(C)/C(N)=C\C(=O)O  0.0
C/C=C(\N)CC(=O)OC  14.1
C/C=C(N)/C=C(/O)OC  40.5
C/C=C([NH3+])/[C-]=C(/O)OC  107.0

CN1C(=O)CCC(=O)C1O  0.0
CN1C(=O)CC=C(O)C1O  7.4
CNC(=O)CCC(=O)C=O  9.0
CN1C(O)=CCC(=O)C1O  23.9
C/N=C(\O)CCC(=O)C=O  25.6
C=NC(=O)CC/C(O)=C/O  30.5
CNC(O)C(=O)CC=C=O  35.0

B[Si@@H]1C=CN[C@@]1(CBr)OCC  0.0
B[SiH](CC=N)/C(=C/Br)OCC  12.8
[BH2-]=[Si](CC=N)/C(=C/Br)[OH+]CC  62.4

C1=N[C@@H]2CN[C@H]1C2  0.0
C=NC1CC=NC1  4.2
C=CN1CC=NC1  8.2
C1=CN2CNC1C2  17.5
CN1[C@@H]2CC=N[C@@H]21  17.8
[C-]#[N+]CC(C)N=C  18.4
C=N[C]C/N=C\C  49.1
C=[NH+]C1C=C[N-]C1  51.2